Ring closure (ring of 4), calculated (gas phase, no zero-point energy; closed-shell steps only; ±0.6 kcal/mol)

(barrier; kcal/mol)
C=C1C(=N)CCCC1=O | O=C1CCCC2=C1CN2 | 51.4
CCC1=C(C)CC=C=N1 | CCC1=NC2=CCC21C | 55.5
CC(=O)/C(Cl)=C(\F)NN | CC1=C(Cl)C(F)(NN)O1 | 29.3
CC(C)=N/C=C(\C)P | CC1(P)C=NC1(C)C | 44.9
CN1C=CC=C=CO1 | CN1OC=C2C=CC21 | 31.1
C=NC1=CSNCC1 | C1CC2=NCC2SN1 | 35.9
C(=C\C1CC1)/c1ccccc1 | C1=CC2=C[C@H](C3CC3)[C@H]2C=C1 | 59.5
C=NC1=CNCC1 | C1CC2=NCC2N1 | 40.7
O=[N+]([O-])/C=C/C1CC1 | [O-][N+]1=CC(C2CC2)O1 | 45.3
C=NC(=C=S)C1=COC1 | S=C1CN=C1C1=COC1 | 25.4
C=C1C=C(O)OC2COCN12 | O[C@]12C=C(C1)N1COC[C@@H]1O2 | 79.8
C=NC(=C)C(C)NC | CNC(C)C1=NCC1 | 38.4